Calculated reaction path (electronic energies, gas phase; from a machine-learned potential, ±0.6 kcal/mol)

C=C(C#CC)SCN → C=N.CC#CC(C)=S

Reactant (Å):
C 1.13 -2.12 -1.38
C 0.38 -1.04 -1.09
C -0.28 -0.88 0.17
C -0.82 -0.67 1.23
C -1.49 -0.44 2.50
S 0.12 0.21 -2.31
C 0.06 1.71 -1.24
N 1.23 2.00 -0.46
H 1.63 -2.19 -2.34
H 1.21 -2.93 -0.68
H -1.59 0.63 2.69
H -0.93 -0.88 3.32
H -2.49 -0.88 2.50
H -0.80 1.61 -0.58
H -0.14 2.51 -1.95
H 1.37 1.28 0.24
H 2.05 2.02 -1.05

Transition state (Å), 38.6 kcal/mol above it:
C 1.38 -1.04 -0.83
C 0.04 -0.63 -0.92
C -0.81 -0.77 0.22
C -1.52 -0.89 1.19
C -2.40 -1.03 2.35
S -0.48 0.33 -2.20
C 0.98 2.07 -1.12
N 2.10 1.47 -0.81
H 1.89 -1.23 -1.76
H 1.66 -1.68 0.01
H -2.71 -0.05 2.71
H -1.91 -1.56 3.16
H -3.30 -1.58 2.07
H 0.23 2.19 -0.35
H 0.87 2.66 -2.02
H 1.86 0.21 -0.55
H 2.75 1.48 -1.60

Product (Å), at 16.6 kcal/mol:
C 1.32 -1.47 -1.08
C -0.06 -0.90 -1.22
C -0.81 -0.80 -0.01
C -1.41 -0.72 1.03
C -2.17 -0.62 2.28
S -0.67 -0.36 -2.63
C 0.92 2.31 -0.65
N 2.07 1.84 -0.37
H 1.77 -1.63 -2.05
H 1.28 -2.41 -0.52
H -2.35 0.43 2.52
H -1.63 -1.08 3.10
H -3.13 -1.12 2.18
H 0.07 1.97 -0.08
H 0.74 3.03 -1.45
H 1.92 -0.77 -0.50
H 2.78 2.24 -0.99

Bond lengths, start to saddle to product (Å; atoms in order): S6–C7 1.83, 2.51, 3.69; N8–H16 1.01, 1.32, 2.62; C1–H16 3.77, 1.37, 1.09